Calculated reaction energies (electronic energies, gas phase; closed-shell steps only; machine-learned potential, ±0.04 eV)

{"reactant": "S[C@H]1CC[C@H](c2cccs2)CC1", "reactions_ev": [{"product": "CCC(CCC=S)c1cccs1", "reaction_energy": 0.86}, {"product": "S[C@@H]1CC[C@@H]2[C@H](C1)[C@@]21C=CCS1", "reaction_energy": 1.31}, {"product": "S/C=C\\C=C=C1CCC(S)CC1", "reaction_energy": 2.09}]}